Cycloaddition: 6 computed examples (gas phase, no zero-point energy; relative to separate molecules)

barrier in kcal/mol
C#[N+][O-].N=Cc1ccc(Cl)cc1 → N=CC1=CC=C(Cl)[C@@H]2C=[N+]([O-])[C@H]12: 42 ± 2
C=[N+](C)[O-].N=Cc1ccc(N)cc1 → CN1C[C@@]2(N)C=CC(C=N)=C[C@H]2O1: 30 ± 1
C#[N+][O-].N=Cc1ccc(N)cc1 → N=CC1=CC=C(N)[C@@H]2ON=C[C@H]12: 15 ± 1
C#[N+][O-].N=Cc1ccccc1 → N=CC1=CC=C[C@@H]2ON=C[C@H]12: 23 ± 1
C=[N+]=[N-].N=Cc1ccc(Cl)cc1 → N=CC1=CC=C(Cl)[C@@H]2N=NC[C@H]12: 25 ± 1
C=[N+](C)[O-].N=Cc1ccncc1 → CN1C[C@@]2(C=N)C=CN=C[C@H]2O1: 27 ± 1